Calculated barriers (electronic energies, gas phase; relative to separate molecules; from a machine-learned potential)

Reactions of CCCC1=NN1
1. N=C1CCCN1; barrier 28.4 ± 2.0 kcal/mol
2. CCCN=C=N; barrier 32.4 ± 2.0 kcal/mol
3. CCCNC#N; barrier 34.4 ± 2.0 kcal/mol
4. CC/C=C1\[N-][NH2+]1; barrier 68.9 ± 0.5 kcal/mol  ([1,3] hydrogen shift)

Reactions of C=CC(C)CC.C=NC=C=C=O
1. C=NC(C=C=O)C/C=C(/C)CC; barrier 24.9 ± 0.8 kcal/mol  (addition)
2. C=N[C@@H]1C#CO[C@H]([C@@H](C)CC)C1; barrier 47.3 ± 0.8 kcal/mol  ([4+2] cycloaddition)

Reactions of N#C/C=N/CCl
1. C=NC(Cl)C#N; barrier 48.3 ± 0.4 kcal/mol  ([1,3] shift of a group)
2. N#CC/N=C/Cl; barrier 79.3 ± 0.4 kcal/mol  ([1,3] hydrogen shift)
3. N=C=C=NCCl; barrier 112.7 ± 0.5 kcal/mol

Reactions of C=C1CCN(Br)N1C(O)=S
1. Br.C=C1CC=NN1C(O)=S; barrier 25.1 ± 0.7 kcal/mol  (loss of hydrogen bromide)
2. C=C1CCN(Br)N1C(=O)S; barrier 25.6 ± 0.7 kcal/mol  ([1,3] hydrogen shift)
3. C=C1CCN=[N+]1C(O)=S.[Br-]; barrier 26.3 ± 2.1 kcal/mol  (dissociation)
4. CC1=NN(Br)CC1.O=C=S; barrier 32.2 ± 0.7 kcal/mol